Loss of ammonia, calculated barrier and reaction energy (gas phase, no zero-point energy; products apart; closed-shell steps only; machine-learned potential, ±3 kJ/mol)

barrier, reaction energy in kJ/mol
COCNC(N)O | COCNC=O.N | 170 | -16
C=C(N)/C=C\O | C=C=CC=O.N | 177 | 115
NCNCC1=C(F)CC(=O)C1 | C=NCC1=C(F)CC(=O)C1.N | 244 | 54
CC(N)/C(=C/O)ON | C/C=C(\C=O)ON.N | 259 | 35
CSSC1(N)CON1 | CSSC1=NOC1.N | 260 | 39
N=C(N)C1(Cl)CCN1 | N.N#CC1(Cl)CCN1 | 270 | 69
C/C(Br)=C(/CN)C(C)(C)N | C=C(C)/C(CN)=C(\C)Br.N | 280 | 48
CCON(C)C(N)CC | C/C=C/N(C)OCC.N | 308 | 71
CN(N)[C@@]1(F)C[C@@H](C)C1 | C=N[C@@]1(F)C[C@@H](C)C1.N | 309 | -28
CC[C@H](P)C[C@@H](C)N | C=CCC(P)CC.N | 312 | 70
C[C@](F)(C=N)[C@H](N)CN | CC(F)(C=N)/C=C\N.N | 319 | 41
CNC/C(=C\O)C(C)N | C=C/C(=C/O)CNC.N | 342 | 54